Calculated reactions, lowest barriers found (gas phase, electronic energies; products apart; from a machine-learned potential, ±0.3 kcal/mol)

Reactant: C=C/C(=C/C)CCO
Product: CC1CC=C1CCO
Barrier: 45.4 kcal/mol
Reaction energy: 9.0 kcal/mol

Reactant: C=C/C(=C/C)CCO
Product: C=CC(=C)CC.C=O
Barrier: 47.0 kcal/mol
Reaction energy: 20.8 kcal/mol

Reactant: C=C/C(=C/C)CCO
Product: CC=C1CCOCC1
Barrier: 70.1 kcal/mol
Reaction energy: -8.8 kcal/mol

Reactant: C=C/C(=C/C)CCO
Product: C=CC(C=C)=CC.O
Barrier: 71.7 kcal/mol
Reaction energy: 13.2 kcal/mol

Reactant: C=C/C(=C/C)CCO
Product: C=C/C(C)=C/C.C=O
Barrier: 95.4 kcal/mol
Reaction energy: 18.9 kcal/mol